Isomers, calculated energies in eV (gas phase, no zero-point energy; best shapes found; ±0.03 eV)

N#CC(=C=O)/N=C/F  0.00
N#CC1=NC(F)C1=O  0.41
N#CC1=C([O-])C(F)=[NH+]1  2.02

---

C=C=NC(C)C(=C)C=O  0.00
C=C=NOCC(=C)C=C  2.17
C#CN1OCC(=C)C1C  2.33